[R]CN with formic acid (addition): computed barriers against R (gas phase, electronic energies; relative to separate molecules; lowest routes found)

R = trifluoromethoxy: NCOC(F)(F)F.O=CO → OC(O)NCOC(F)(F)F

barrier, reaction energy (kJ/mol)
- trimethylsilyl  135 ± 3  -14 ± 3
- cyclobutyl  136 ± 3  -6 ± 3
- H  139 ± 1  -10 ± 1
- tert-butyl  139 ± 3  -7 ± 3
- 4-chlorophenyl  140 ± 4  -8 ± 4
- cyclopropyl  140 ± 2  -6 ± 2
- isopropyl  141 ± 2  -8 ± 2
- isopropenyl  141 ± 2  -5 ± 2
- cyanomethyl  150 ± 2  -6 ± 2
- fluoromethyl  150 ± 2  -8 ± 2
- formyl  151 ± 2  -7 ± 2
- difluoromethyl  155 ± 2  2 ± 2
- ethynyl  156 ± 2  -8 ± 2
- methoxy  162 ± 2  -5 ± 2
- cyano  162 ± 2  -6 ± 2
- trifluoromethoxy  174 ± 3  -2 ± 3